Computed reactions, easiest found (electronic energies, gas phase; reactants and products apart; closed-shell steps only; machine-learned potential)

product, barrier, reaction energy (kcal/mol)

**C=C(CBr)[SiH](C)C**
C=C=C.C[SiH](C)Br	63 ± 1	6 ± 1
C[Si]1(C)CC1CBr	73 ± 2	7 ± 1
C/C(=C/Br)[SiH](C)C	76 ± 1	0 ± 1  ([1,3] hydrogen shift)
C=CCBr.C=[SiH]C	94 ± 1	54 ± 1

**CC[C@@H](C)[C@@](C)(Cl)[C@H](C)S**
C=C([C@H](C)S)[C@H](C)CC.Cl	55 ± 1	18 ± 1  (loss of hydrogen chloride)
CC=S.CC[C@@H](C)[C@@H](C)Cl	80 ± 1	20 ± 1

**CC(=N)C(=O)NOCN**
CC(=N)/C(=[NH+]/[O-])OCN	41 ± 1	17 ± 1  ([1,4] shift of a group)
CC(=N)C(=N)O.NC=O	51 ± 1	-37 ± 1
CC(=N)C(=N)OC(N)O	70 ± 1	-32 ± 1

**C=C(CN)C1=NC1S**
CC(=C=NC=S)CN	35 ± 1	-9 ± 1
C=C(CN)C(=N)C=S	46 ± 1	-20 ± 1
C=C(CN)C(=N)[C]S	52 ± 1	23 ± 1
C=C([C]/N=C\S)CN	53 ± 1	15 ± 1  (ring opening)
C=C=C1NC1S.C=N	61 ± 1	46 ± 1

**C#CC(=N)CC=O**
C#CC(=C)N.[C-]#[O+]	40 ± 1	0 ± 1  (loss of carbon monoxide)
C#C/C(N)=C/C=O	54 ± 1	-11 ± 1  ([1,3] hydrogen shift)
C=C=C=N.C=C=O	62 ± 1	30 ± 1  (loss of ketene)
N=c1ccocc1	78 ± 1	-34 ± 1
C#CC#N.CC=O	98 ± 1	7 ± 1  (loss of acetaldehyde)

**C=C(O)C=S.FC#CS**
OC1=CSC(S)=C(F)C1	20 ± 1	-70 ± 1  ([4+2] cycloaddition)
CC(O)(C=S)C(F)=C=S	20 ± 1	-37 ± 1  (addition)
C=C(O)[C@@H]1S[C@@]1(F)[C]S	20 ± 1	-10 ± 1  ([2+1] cycloaddition)
O=C(C=S)C/C(S)=C/F	32 ± 1	-56 ± 1  (addition)

**C/C=C(\Cl)NN.N/N=C(\O)CCl**
CCC(Cl)(NN)[NH2+]/N=C(\[O-])CCl	25 ± 1	-19 ± 1  (addition)
C[C@@H](C(=N)Cl)N(N)[C@](N)(O)CCl	57 ± 1	-36 ± 1

**C[C@@]1(O)C[C@]1(C)NNC#N**
CC(=N)C(C)(O)CN=C=N	39 ± 1	-36 ± 1
CC(=O)C(C)(C)NNC#N	62 ± 2	-23 ± 1